Computed reactions and their energies (electronic energies, gas phase; closed-shell steps only; ±2 kJ/mol)

# C=C1C=C(C)NS1
1. C=C1C=C(C)[N-][SH+]1; ΔE 141 kJ/mol
2. Cc1cc(C)sn1; ΔE -114 kJ/mol
3. C=C1C=C(C)SN1; ΔE 5 kJ/mol